Calculated relative energies of isomers, kcal/mol (gas phase, no zero-point energy; best shapes found; machine-learned potential, ±0.5 kcal/mol)

| isomer | energy |
|---|---|
| OC1=CCSC1 | 0.0 |
| CC1=C(O)CS1 | 15.4 |
| C=CC1(O)CS1 | 17.2 |
| C=C=C(O)CS | 32.8 |

---

| isomer | energy |
|---|---|
| CCO[C@@]1(C)C=NC[C@@H]1N | 0.0 |
| CCOC(C)(C=N)C(C)=N | 4.1 |
| C=C(N)C(C)(C=N)OCC | 7.4 |

---

| isomer | energy |
|---|---|
| NC(=O)CC#CF | 0.0 |
| N=C(O)CC#CF | 11.5 |
| ON/C=C\C#CF | 61.8 |
| [O-]/[NH+]=C/CC#CF | 65.5 |
| FC#CCC1NO1 | 70.6 |

---

| isomer | energy |
|---|---|
| C[C@@H](O)S[C@@H](C)S | 0.0 |
| CCSOC(C)S | 16.3 |
| CCSC(C)OS | 19.8 |
| CCSC(C)[SH]=O | 21.0 |